Calculated relative energies of isomers, kcal/mol (gas phase, no zero-point energy; best shapes found; ±0.6 kcal/mol)

FC1=C(CP)CC[SiH2]1  0.0
C[C@@]12CC[SiH2][C@]1(F)P2  1.1
C=C1CC[SiH2]C1(F)P  6.1
F[C@@]12[SiH2]CC[C@H]1CP2  10.3

CCC(=O)NC(C=S)CC  0.0
CC/C=C\SCC(=N)OC  24.2
C=C(NC(C=S)CC)OC  37.1

C=C/N=C(\C)C(C)NC  0.0
C=CNC(=C)C(C)NC  2.1
C/C=N/[C@@]1(C)[C@H](C)N1C  8.2
C=CN[C@@]1(C)[C@H](C)N1C  12.8

SC1C=CNCC1  0.0
SC1C=CCCN1  5.4
C1C[C@@H]2S[C@@H]2CN1  5.4
C=CC(S)CC=N  16.9
C=N/C=C\C(C)S  18.2